Computed reactions, easiest found (gas phase, no zero-point energy; relative to the pair in contact; products in contact; ±0.5 kcal/mol)

Reactant: N#C[C-]1CS1.OO
Product: N#CC(=O)C[S-].O
Barrier: 18.3 kcal/mol
Reaction energy: -95.2 kcal/mol